Easiest reactions found, calculated (electronic energies, gas phase; relative to separate molecules; products apart, ions in contact; closed-shell steps only)

C#CC(CS)(N=C=N)SC

| product | barrier (kJ/mol) | reaction energy (kJ/mol) |
|---|---|---|
| CSC(=C=CNC#N)CS | 129 ± 3 | -39 ± 3 |
| C=C=C(CS)N=C=N.C=S | 175 ± 3 | +94 ± 3 |
| C=C=C(N=C=N)SC.C=S | 180 ± 3 | +99 ± 3 |
| C#CC1(SC)CSC(N)=N1 | 192 ± 3 | -100 ± 3 |
| C#CC1(SC)CSC(=N)N1 | 201 ± 3 | -86 ± 3 |
| C#C/C(=C/S)SC.N#CN | 207 ± 3 | +26 ± 3 |
| C#C/C(=N\[C-]=N)[S+](C)SC | 330 ± 3 | +132 ± 3 |
| C#C/C(N=C=N)=[S+]\C.C[S-] | 342 ± 3 | +226 ± 9 |

BC(C)(N)N=C.NC[C@@H]1N[C@@H]1O

| product | barrier (kJ/mol) | reaction energy (kJ/mol) |
|---|---|---|
| C=N[C@](C)(N)[BH2-][C@H](C[NH3+])NC=O | 66 ± 4 | -214 ± 4 |

CNSN(C)C1CN1

| product | barrier (kJ/mol) | reaction energy (kJ/mol) |
|---|---|---|
| CNSN(C)CC=N | 242 ± 9 | -58 ± 2 |

C/C(=C\N)C(=O)NON

| product | barrier (kJ/mol) | reaction energy (kJ/mol) |
|---|---|---|
| C/C(=C\N)C(=N)O.N=O | 132 ± 3 | +1 ± 3 |
| CC(C=N)/C(O)=N/ON | 245 ± 3 | +28 ± 3 |

NC[C@@H]([C@@H](O)Cl)[C@@H](F)NO

| product | barrier (kJ/mol) | reaction energy (kJ/mol) |
|---|---|---|
| F.NC[C@H](/C=[NH+]\[O-])[C@@H](O)Cl | 127 ± 3 | +52 ± 3 |
| Cl.NC[C@@H](C=O)[C@@H](F)NO | 154 ± 3 | +61 ± 3 |
| Cl.NC/C(=C/O)C(F)NO | 196 ± 3 | +65 ± 3 |
| N=C(F)[C@@H](CN)[C@@H](O)Cl.O | 291 ± 3 | -114 ± 3 |

CCSC(O)(Cl)N(C)C

| product | barrier (kJ/mol) | reaction energy (kJ/mol) |
|---|---|---|
| CCS.CN(C)C(=O)Cl | 125 ± 3 | -26 ± 3 |
| CCSC(=O)Cl.CNC | 145 ± 3 | +6 ± 3 |
| CCC(Cl)(SO)N(C)C | 280 ± 3 | +47 ± 3 |